[3,3] sigmatropic shift, calculated barrier and reaction energy (electronic energies, gas phase; closed-shell steps only)

(barrier, reaction energy; kcal/mol)
- C=C=COC1=C=NNC1 → C#CCC1=NNCC1=O: 14.2 ± 0.7, -77.5 ± 0.6
- C#CC(O)O/C(F)=C\C → CC(C=C=CO)C(=O)F: 22.3 ± 0.6, -31.4 ± 0.6
- C=C(C)SC/C(O)=C/C → C=C(O)C(C)CC(C)=S: 26.8 ± 0.6, -2.5 ± 0.6
- O=C1CC1/N=N\Cl → C=C1C=NN(Cl)O1: 30.3 ± 2.1, +7.3 ± 0.5
- N=CC(SC1=CC1)C(=O)S → O=C(S)/C=C/NC1CC1=S: 30.6 ± 0.7, -18.6 ± 0.7
- C=CC(=C)OC#CN → C=C=CCC(N)=C=O: 31.7 ± 0.6, -19.6 ± 0.6
- C=N[C@](O)(NN=S)S[C@@H](C)Cl → CC(Cl)S/C(O)=N\CSN=N: 36.9 ± 0.8, -8.8 ± 0.8
- C=CC(C)CC=O → C=COC/C=C\C: 49.1 ± 0.3, +17.1 ± 0.3
- O=CCC(CS)c1ccco1 → C=COC1C=CO/C1=C\CS: 56.8 ± 0.8, +32.0 ± 0.8
- N=C1CC=NNN1O → N=NC1C/C(=N/O)N1: 58.6 ± 0.8, +0.8 ± 0.6
- C#CCC(CC=O)C(=O)O → C=C=CO/C(O)=C/CC=O: 62.9 ± 0.4, +37.7 ± 0.4
- CC(CC=O)c1ccc(N)cc1 → C=COC1C=C(N)C=C/C1=C/C: 63.2 ± 0.8, +44.5 ± 0.8